Loss of isocyanic acid, calculated barrier and reaction energy (gas phase, no zero-point energy; products apart; closed-shell steps only; machine-learned potential, ±3 kJ/mol)

(barrier, reaction energy; kJ/mol)
C[C@]1(OC(N)=O)O[C@@]1(C)N → C[C@@]1(N)O[C@]1(C)O.N=C=O: 235, +80
N=C(O)C(N)=O → N=C=O.NC=O: 379, +33
CC(CO)(CN=O)N=C=O → C/C(=C\N=O)CO.N=C=O: 256, +61
CC1=C(C(O)C(N)=O)[SiH2]1 → CC1[SiH2]/C1=C/O.N=C=O: 284, +89